Calculated reactions, lowest barriers found (gas phase, electronic energies)

{"reactant": "O=C=C1CC(NS)N1", "reactions_kj_mol": [{"product": "[NH-]C(=C=O)C/C=[NH+]/S", "barrier": 164, "reaction_energy": 147, "error": 9, "type": "ring opening"}, {"product": "N=C(C=O)C/C=N/S", "barrier": 173, "reaction_energy": -115, "error": 2}, {"product": "NC(=C=O)C/C=N/S", "barrier": 208, "reaction_energy": -66, "error": 2}]}